[R]C=CC=C with methanethiol (addition): computed barriers against R (electronic energies, gas phase; relative to separate molecules; lowest routes found; ±3 kJ/mol)

R = silyl: C=C/C=C/[SiH3].CS → CSC/C=C\C[SiH3]

barrier, reaction energy (kJ/mol)
H: 134, -85
silyl: 137, -80
difluoromethyl: 140, -82
4-pyridyl: 145, -67
tert-butyl: 146, -83